Computed activation energies (electronic energies, gas phase)

reaction, barrier (kcal/mol)
C/C=C1\COC(O)CC1=O>>C=C(O)/C(=C/C)COC=O,38.8 ± 0.4
C/C=C1\COC(O)CC1=O>>C/C=C(\CO)C(=O)CC=O,52.1 ± 0.4
C/C=C1\COC(O)CC1=O>>C=CC1=C(O)CC(O)OC1,67.3 ± 0.4
C/C=C1\COC(O)CC1=O>>C=CC(=C)C(=O)CC(O)O,70.7 ± 0.4
C/C=C1\COC(O)CC1=O>>C/C=C(\COC=O)C(C)=O,79.9 ± 0.4
N[C@]1(SC(=O)S)[C@H]2C[C@H]2[C@H]1F>>N=C1[C@H](F)[C@@H]2C[C@H]12.OC(=S)S,24.9 ± 0.8
N[C@]1(SC(=O)S)[C@H]2C[C@H]2[C@H]1F>>N[C@]1(SC(O)=S)[C@H]2C[C@H]2[C@H]1F,32.0 ± 0.8
N[C@]1(SC(=O)S)[C@H]2C[C@H]2[C@H]1F>>N[C@]1(S)[C@H]2C[C@H]2[C@H]1F.O=C=S,33.7 ± 0.8
N[C@]1(SC(=O)S)[C@H]2C[C@H]2[C@H]1F>>N=C(SC(=O)S)C(F)C1CC1,68.9 ± 2.1
CC=C=C(OC)N(N)S>>CC=C=C(OC)N([NH3+])[S-],32.7 ± 0.6
CC=C=C(OC)N(N)S>>C/C=C\C1(OC)SN1N,38.2 ± 0.6
CC=C=C(OC)N(N)S>>C=O.CCC#CN(N)S,56.7 ± 0.6